Computed reactions and their energies (gas phase, electronic energies; reactants and products apart; closed-shell steps only; machine-learned potential)

Start: CC(C)NC(C#C[SiH3])C=O
* CC(C)=N.O=CC=C=C[SiH3], ΔE 10.1 ± 0.7 kcal/mol
* CC(C)=N.O/C=C/C#C[SiH3], ΔE 11.9 ± 0.7 kcal/mol
* CC(C)NC1=C=C([SiH3])OC1, ΔE 21.9 ± 0.7 kcal/mol
* CC(C)N1/C(=C/[SiH3])C1C=O, ΔE 5.6 ± 0.7 kcal/mol
Start: O=C=C1C(=O)N2CC12
* O=C=C=CCN=C=O, ΔE -17.6 ± 0.6 kcal/mol
* C1=NC1.O=C=C=C=O, ΔE 18.2 ± 0.6 kcal/mol
Start: C/C(=C/Br)ON.N#C/C(Br)=C\F
* C=C(ON)[C@@H](Br)[C@@](Br)(C#N)CF, ΔE -25.5 ± 0.8 kcal/mol
Start: CN/N=C/CF
* CN.N#CCF, ΔE -8.7 ± 0.4 kcal/mol
* C=C/N=N/C.F, ΔE 9.6 ± 0.4 kcal/mol
* C/N=N/CCF, ΔE -0.1 ± 0.4 kcal/mol
* CNN/C=C/F, ΔE 12.9 ± 0.4 kcal/mol
Start: CCC1(C)OCC/C1=N\N
* C=C(CC)/C(CCO)=N/N, ΔE 11.6 ± 0.7 kcal/mol
* CCC1(C)OCC/C1=[NH+]\[NH-], ΔE 23.7 ± 0.7 kcal/mol
* CC/C(C)=C(\CC[O-])N=[NH2+], ΔE 73.5 ± 2.1 kcal/mol
* C=C/C(=N\N)C(C)(O)CC, ΔE 10.0 ± 0.7 kcal/mol
* CCOC(C)(C#[N+][NH-])CC, ΔE 40.6 ± 0.7 kcal/mol
* CCC(C)/C(CC=O)=N/N, ΔE 3.6 ± 0.7 kcal/mol
Start: C=C(CC)O[C@@H](C)[C@@H](F)CN
* C=CC(F)CN.CCC(C)=O, ΔE 5.9 ± 0.8 kcal/mol
* C/C=C(/F)CN.C=C(O)CC, ΔE 15.9 ± 0.8 kcal/mol
* CC[C@]1(F)C[C@@H](CN)[C@H](C)O1, ΔE -26.1 ± 0.8 kcal/mol
* C=C=CC.C[C@H](O)[C@@H](F)CN, ΔE 29.7 ± 0.8 kcal/mol
* CC[C@@]1(C)O[C@@H](C)[C@@]1(F)CN, ΔE -2.7 ± 0.8 kcal/mol
Start: O=C1OCC=NC1(O)F
* F.O=C1N=CCOC1=O, ΔE 12.8 ± 0.6 kcal/mol
* N=CCOC(=O)C(=O)F, ΔE 3.6 ± 0.6 kcal/mol
* F.O=c1occnc1O, ΔE 2.1 ± 0.6 kcal/mol
* O=C1OCC(F)N=C1O, ΔE -4.2 ± 0.6 kcal/mol
* C=C/N=C(/O)F.O=C=O, ΔE -12.7 ± 0.6 kcal/mol
* O=C1OCC(O)N=C1F, ΔE 2.1 ± 0.6 kcal/mol
* O=COC/C=N\C(=O)F, ΔE -1.6 ± 0.6 kcal/mol
Start: CC(C)(/C=N/N)CN
* C=N.CC(C)=CNN, ΔE 33.0 ± 0.6 kcal/mol
* CC(C)(C#N)CN.N, ΔE -21.0 ± 0.6 kcal/mol
* CC1(C)CNC1NN, ΔE 14.9 ± 0.6 kcal/mol
* CC(C)(CN)CN=N, ΔE 5.2 ± 0.6 kcal/mol
* C=N.CC(C)/C=N/N, ΔE 24.0 ± 0.6 kcal/mol